Calculated reactions, lowest barriers found (electronic energies, gas phase; products apart; from a machine-learned potential, ±0.7 kcal/mol)

# CO[C@H](B(N)O)[C@](C)(O)F
1. COC(B(N)O)C(C)=O.F; reaction energy 11.7 kcal/mol; activation energy 39.9 kcal/mol  (loss of hydrogen fluoride)
2. CO/C(B(N)O)=C(\C)F.O; reaction energy 19.0 kcal/mol; activation energy 75.9 kcal/mol  (loss of water)
3. C=C(F)C(OC)B(N)O.O; reaction energy 23.2 kcal/mol; activation energy 76.5 kcal/mol  (loss of water)
4. CC(=O)F.COCB(N)O; reaction energy 6.6 kcal/mol; activation energy 84.4 kcal/mol
5. C.COC(B(N)O)C(=O)F; reaction energy 3.4 kcal/mol; activation energy 91.4 kcal/mol  (loss of methane)